Calculated reactions (electronic energies, gas phase; relative to separate molecules; ±3 kJ/mol)

{
  "reactant": "CC#CC1=CC(=O)NC1=O.Cl",
  "reactions_kj_mol": [
    {
      "product": "CC#CC1=CC(=O)NC1(O)Cl",
      "barrier": 92,
      "type": "addition"
    },
    {
      "product": "CC(Cl)=C=C1CC(=O)NC1=O",
      "barrier": 173,
      "type": "addition"
    },
    {
      "product": "C/C(Cl)=C\\C1=CC(=O)NC1=O",
      "barrier": 192,
      "type": "addition"
    },
    {
      "product": "CC#C[C@H]1C(=O)NC(=O)[C@@H]1Cl",
      "barrier": 213,
      "type": "addition"
    }
  ]
}